[1,2] hydrogen shift, calculated reaction energy and barrier (electronic energies, gas phase; closed-shell steps only)

reaction energy, barrier in eV
C[SiH](S)N=O → C/[Si](S)=[NH+]\[O-]: 0.14 ± 0.09, 1.88 ± 0.09
FC1=C(Cl)CN1 → FC1=[NH+][CH-]C1Cl: 1.48 ± 0.02, 2.77 ± 0.02
OC1=NCCN2C[SiH]12 → OC1=NCC[NH+]2C[Si-]12: 0.17 ± 0.02, 1.69 ± 0.03
CC1=NCCC1(C)CO → CC1=[NH+][CH-]CC1(C)CO: 1.80 ± 0.03, 3.40 ± 0.03
NC1=NC=NOC1 → NC1=N[C]NOC1: 1.74 ± 0.02, 3.30 ± 0.02
C[C@]12CC[C@H](O1)C(=S)C2 → C[C@]12CCC(=[O+]1)[C@@H]([S-])C2: 2.86 ± 0.09, 3.81 ± 0.09